Easiest reactions found, calculated (gas phase, electronic energies; reactants and products apart; from a machine-learned potential, ±2 kJ/mol)

**CC(Br)C(=O)O.CS**

| product | barrier (kJ/mol) | reaction energy (kJ/mol) | kind |
|---|---|---|---|
| CSC(O)(O)C(C)Br | 167 | 4 | addition |
| CSC(=O)C(C)Br.O | 178 | 2 |  |
| CC(Br)C(=O)CS.O | 320 | 27 |  |
| CC(Br)C(O)(O)CS | 339 | -20 | addition |
| CO[C@](O)(S)[C@@H](C)Br | 343 | 55 |  |